Lowest calculated barriers found (electronic energies, gas phase; relative to separate molecules)

From C=COC.NC(=O)CC=C=O
1. COC1CC(=O)CCC(=O)N1; reaction energy -39 ± 1 kcal/mol   barrier 30 ± 1 kcal/mol
2. COC(C)C(=C=O)CC(N)=O; reaction energy -22 ± 1 kcal/mol   barrier 50 ± 1 kcal/mol  (addition)
3. COCCNC(=O)CC=C=O; reaction energy -16 ± 1 kcal/mol   barrier 84 ± 1 kcal/mol  (addition)

From C=COC.CC(=O)OCC=C=O
1. COCCC(=O)/C=C\OC(C)=O; reaction energy -24 ± 1 kcal/mol   barrier 34 ± 1 kcal/mol  (addition)
2. COCCOC#CCOC(C)=O; reaction energy 22 ± 1 kcal/mol   barrier 56 ± 1 kcal/mol  (addition)

From C=COC.O=C=CCCCO
1. COCCC(=O)/C=C/CCO; reaction energy -27 ± 1 kcal/mol   barrier 34 ± 2 kcal/mol  (addition)

From C=COC.CC(=C=O)C=O
1. COC1CC(=O)C(C)=CO1; reaction energy -36 ± 1 kcal/mol   barrier 17 ± 1 kcal/mol  ([4+2] cycloaddition)
2. C=C(C=O)C(=O)C(C)OC; reaction energy -20 ± 1 kcal/mol   barrier 46 ± 1 kcal/mol  (addition)
3. CC(C)(C=O)C(=O)CC=O; reaction energy -37 ± 1 kcal/mol   barrier 54 ± 1 kcal/mol
4. COCCC(=O)C(C)=C=O; reaction energy -24 ± 1 kcal/mol   barrier 57 ± 1 kcal/mol  (addition)
5. CO/C=C/C(O)C(C)=C=O; reaction energy -5 ± 1 kcal/mol   barrier 67 ± 1 kcal/mol  (addition)

From C=COC.O=C=CCC1CC1
1. COCCC(=O)/C=C/C1CC1; reaction energy -28 ± 1 kcal/mol   barrier 36 ± 2 kcal/mol  (addition)
2. CO[C@@H](C)[C@H]1C[C@H]2C[C@H]2C1=O; reaction energy -48 ± 1 kcal/mol   barrier 55 ± 1 kcal/mol
3. CC(CC1CC1)C(=O)CC=O; reaction energy -46 ± 1 kcal/mol   barrier 57 ± 2 kcal/mol
4. CO[C@@H](C)[C@H](C=C=O)C1CC1; reaction energy -22 ± 1 kcal/mol   barrier 87 ± 1 kcal/mol  (addition)

From C=COC.CC(=C=O)C(F)(F)F
1. CO[C@@H]1C[C@](C)(C(F)(F)F)C1=O; reaction energy -24 ± 1 kcal/mol   barrier 34 ± 1 kcal/mol  ([2+2] cycloaddition)
2. C=C(C(=O)CCOC)C(F)(F)F; reaction energy -23 ± 1 kcal/mol   barrier 35 ± 1 kcal/mol  (addition)
3. C=C(C(=O)C(C)OC)C(F)(F)F; reaction energy -22 ± 1 kcal/mol   barrier 42 ± 1 kcal/mol  (addition)